Calculated start, saddle point and product (electronic energies, gas phase; from a machine-learned potential, ±0.5 kcal/mol)

CC(=O)C([O-])c1ccccc1 → CC(=O)C(O)c1[c-]cccc1 ([1,4] hydrogen shift)

20
reactant, positions in Å
C -0.746 1.184 2.385
C 0.261 0.077 2.187
O 1.337 0.090 2.764
C -0.210 -1.065 1.272
O -1.491 -1.373 1.504
C 0.084 -0.594 -0.172
C -0.983 -0.513 -1.059
C -0.784 -0.096 -2.374
C 0.490 0.250 -2.813
C 1.565 0.177 -1.928
C 1.361 -0.243 -0.617
H -1.578 0.790 2.964
H -1.156 1.484 1.421
H -0.273 2.024 2.891
H 0.527 -1.880 1.461
H -1.948 -0.800 -0.659
H -1.621 -0.041 -3.059
H 0.648 0.574 -3.835
H 2.560 0.446 -2.263
H 2.194 -0.299 0.074

20
transition state, 19.3 kcal/mol above the reactant
C -0.807 1.169 2.329
C 0.196 0.056 2.176
O 1.254 0.056 2.782
C -0.190 -1.043 1.206
O -1.550 -1.292 1.221
C 0.166 -0.559 -0.221
C -0.975 -0.507 -1.021
C -0.771 -0.084 -2.341
C 0.496 0.267 -2.815
C 1.607 0.204 -1.972
C 1.443 -0.214 -0.653
H -1.657 0.794 2.898
H -1.191 1.455 1.349
H -0.346 2.012 2.837
H 0.420 -1.920 1.463
H -1.759 -0.990 0.102
H -1.607 -0.016 -3.034
H 0.625 0.592 -3.843
H 2.587 0.478 -2.342
H 2.293 -0.263 0.021

20
product, 17.9 kcal/mol relative to the reactant
C -0.837 1.178 2.264
C 0.194 0.087 2.137
O 1.259 0.130 2.728
C -0.165 -1.046 1.197
O -1.522 -1.364 1.301
C 0.121 -0.574 -0.242
C -1.016 -0.464 -1.052
C -0.742 -0.017 -2.358
C 0.543 0.300 -2.806
C 1.635 0.174 -1.948
C 1.421 -0.269 -0.647
H -1.663 0.809 2.872
H -1.248 1.407 1.281
H -0.389 2.053 2.726
H 0.470 -1.899 1.458
H -1.846 -1.107 0.366
H -1.559 0.101 -3.069
H 0.697 0.648 -3.823
H 2.634 0.418 -2.289
H 2.255 -0.370 0.044

Bond lengths, start to saddle to product (Å; atoms in order): C7–H16 1.08, 1.45, 1.76; O5–H16 2.28, 1.18, 1.02


O=C(C[O-])CBr → O=C1COC1.[Br-] (loss of bromide)

10
reactant, positions in Å
C -0.303 -0.345 1.050
C 0.064 -0.596 -0.404
O 0.224 -1.737 -0.810
C 0.442 0.672 -1.105
O 1.468 1.043 -0.277
Br -2.168 -0.965 1.361
H 0.291 -0.941 1.730
H -0.287 0.705 1.304
H -0.417 1.383 -1.150
H 0.724 0.438 -2.147

10
transition state, 6.4 kcal/mol above the reactant
C -0.147 -0.183 0.935
C -0.075 -0.605 -0.508
O -0.094 -1.738 -0.931
C 0.501 0.633 -1.125
O 1.340 0.812 -0.017
Br -2.149 -1.206 1.677
H 0.418 -0.713 1.682
H -0.544 0.781 1.185
H -0.231 1.443 -1.279
H 1.022 0.431 -2.068

10
product, -21.7 kcal/mol relative to the reactant
C 0.372 -0.428 0.944
C 0.173 -0.843 -0.505
O 0.069 -1.879 -1.096
C 0.390 0.614 -0.880
O 0.865 0.851 0.470
Br -2.961 0.691 0.337
H 1.120 -0.977 1.518
H -0.580 -0.321 1.467
H -0.557 1.125 -1.068
H 1.149 0.822 -1.635

Bond lengths, start to saddle to product (Å; atoms in order): C1–Br6 1.99, 2.37, 3.57; C1–O5 2.61, 2.03, 1.45